Computed reactions, easiest found (electronic energies, gas phase; reactants and products apart; closed-shell steps only; from a machine-learned potential, ±0.7 kcal/mol)

Reactions of CCC(CCS)C(=N)O
* CC[C@@H]1CCS[C@@]1(N)O, energy change -3.0 kcal/mol   Ea = 35.0 kcal/mol
* CCC(CCS)C(N)=O, energy change -12.5 kcal/mol   Ea = 36.7 kcal/mol
* CCC(C#N)CCS.O, energy change +7.3 kcal/mol   Ea = 63.2 kcal/mol
* C=C.N/C(O)=C\CCS, energy change +37.5 kcal/mol   Ea = 66.1 kcal/mol
* C=CC(CC)C(=N)O.S, energy change +20.4 kcal/mol   Ea = 79.0 kcal/mol
* CCCCCS.N=C=O, energy change +4.7 kcal/mol   Ea = 87.5 kcal/mol
* CCCCCS.N#CO, energy change +29.4 kcal/mol   Ea = 107.9 kcal/mol

---

Reactions of NC(=O)CO.Oc1ccccc1
* N=C(O)CO.Oc1ccccc1, energy change +12.7 kcal/mol   Ea = 12.7 kcal/mol
* N/C(=C\O)OC1C=CC=C(O)C1, energy change +43.6 kcal/mol   Ea = 64.9 kcal/mol
* NC(=O)[C@@H](O)[C@H]1C=CCC(O)=C1, energy change +6.0 kcal/mol   Ea = 70.1 kcal/mol

---

Reactions of C#[N+][O-].CC(=O)NCc1ccccc1
* CC1(NCc2ccccc2)OC=NO1, energy change -22.7 kcal/mol   Ea = 19.6 kcal/mol

---

Reactions of CC(=O)NCN.CP(C)C
* CP(C)OC(C)(C)NCN, energy change -1.1 kcal/mol   Ea = 77.0 kcal/mol

---

Reactions of CCC#C/C(=C\N)CNO
* CCC=C=C(C=N)CNO, energy change +1.9 kcal/mol   Ea = 45.6 kcal/mol
* CCC#C/C(C=N)=C\N.O, energy change -30.0 kcal/mol   Ea = 60.7 kcal/mol

---

Reactions of CC1(F)CCC(CS)=N1
* CC1=NC(CS)=CC1.F, energy change +14.9 kcal/mol   Ea = 54.0 kcal/mol
* C=C1CCC(CS)=N1.F, energy change +17.2 kcal/mol   Ea = 54.9 kcal/mol
* CC1=CCC(CS)=N1.F, energy change +15.0 kcal/mol   Ea = 55.9 kcal/mol
* CC1=N/C(=C\S)CC1.F, energy change +13.0 kcal/mol   Ea = 63.6 kcal/mol
* CCC(C)(F)/N=C1/CS1, energy change +24.1 kcal/mol   Ea = 75.8 kcal/mol
* CC1(F)CC=C(CS)N1, energy change +5.0 kcal/mol   Ea = 83.6 kcal/mol

---

Reactions of C=COC.CC(=O)CC(N)=O
* COC(C)OC(=N)CC(C)=O, energy change -5.4 kcal/mol   Ea = 37.6 kcal/mol
* COCCO/C(C)=C\C(N)=O, energy change -0.5 kcal/mol   Ea = 44.1 kcal/mol
* COCCO/C(N)=C/C(C)=O, energy change 0.0 kcal/mol   Ea = 49.3 kcal/mol
* COCCOC(=N)CC(C)=O, energy change +2.8 kcal/mol   Ea = 57.9 kcal/mol

---

Reactions of CC(=O)NC1CCC1.CNC
* C.CN(C)C(=O)NC1CCC1, energy change -9.2 kcal/mol   Ea = 70.7 kcal/mol